Substituent effects on [R]C1=CCC1 with formic acid (addition), computed (electronic energies, gas phase; relative to separate molecules; lowest routes found; ±0.5 kcal/mol)

R = phenyl: C1=C(c2ccccc2)CC1.O=CO → O=CO[C@@H]1CC[C@H]1c1ccccc1

| R | barrier (kcal/mol) | reaction energy (kcal/mol) |
|---|---|---|
| acetyl | 31 | -20 |
| trifluoromethyl | 32 | -23 |
| difluoromethyl | 33 | -24 |
| cyclopropyl | 36 | -19 |
| chloro | 37 | -20 |
| 2-oxopropyl | 46 | -22 |
| methoxymethyl | 49 | -22 |
| phenyl | 50 | -17 |
| vinyl | 53 | -16 |